Calculated reactions (gas phase, electronic energies; relative to separate molecules; closed-shell steps only; from a machine-learned potential)

CNC(C)(N)OC(=O)Br
- CNC(C)=[NH2+].O=C([O-])Br: Ea = 2.2 ± 0.6 kcal/mol  (dissociation)

C/C=C(/CC)NC=N
- C#N.CCC(=N)CC: Ea = 43.8 ± 0.6 kcal/mol  (loss of hydrogen cyanide)
- C/C=C(CC)\N=C\N: Ea = 44.9 ± 0.6 kcal/mol  ([1,3] hydrogen shift)
- CCC(CC)=NC=N: Ea = 73.7 ± 0.6 kcal/mol  ([1,3] hydrogen shift)
- C/C=C(/[CH-]C)[NH2+]C=N: Ea = 88.6 ± 0.6 kcal/mol  ([1,3] hydrogen shift)
- CCC1(CC)N=CN1: Ea = 91.3 ± 0.6 kcal/mol

CC=C(O)O.C[C@@H]1C[C@H](O)O1
- C[C@@H]1C[C@H](O[C@H](C)C(O)O)O1: Ea = 56.9 ± 0.5 kcal/mol  (addition)

CN1CCC(O)(OC#N)O1
- CN1CCC(=O)O1.N=C=O: Ea = 10.2 ± 0.7 kcal/mol  (loss of isocyanic acid)
- CN1CCC(=O)O1.N#CO: Ea = 18.2 ± 0.7 kcal/mol
- CN(O)CCC(=O)OC#N: Ea = 41.1 ± 0.7 kcal/mol
- C=NCCC(O)(O)OC#N: Ea = 53.2 ± 0.7 kcal/mol
- C/N=C/CC(O)(O)OC#N: Ea = 70.8 ± 2.1 kcal/mol

C=C1CCC(C)(C)/C1=C(/C)Cl
- C=C(Cl)C1=C(C)CCC1(C)C: Ea = 37.0 ± 0.8 kcal/mol  ([1,5] hydrogen shift)
- C=C=C1C(=C)CCC1(C)C.Cl: Ea = 63.9 ± 0.8 kcal/mol  (loss of hydrogen chloride)
- C=C1CCC(C)(C)[C@@]12C[C@H]2Cl: Ea = 74.3 ± 0.8 kcal/mol
- C=C(Cl)[C@@]12C[C@@H]1CCC2(C)C: Ea = 76.0 ± 2.1 kcal/mol
- C/C(Cl)=C1/C(C)(C)[C@@H]2C[C@]12C: Ea = 86.7 ± 2.1 kcal/mol

C=C1O/C1=C\CBr
- C#C/C(O)=C/CBr: Ea = 54.2 ± 0.5 kcal/mol